Calculated reaction energies (gas phase, no zero-point energy; products apart; closed-shell steps only; from a machine-learned potential, ±0.6 kcal/mol)

From O=CN(CO)COc1ccccc1

| product | reaction energy (kcal/mol) | kind |
|---|---|---|
| C=O.O/C=N/COc1ccccc1 | 29.7 | loss of formaldehyde |
| C=O.O=CNCOc1ccccc1 | 18.2 | loss of formaldehyde |
| O=CN1CO[C@H]2C=CC=C[C@@H]2OC1 | 26.8 |  |

From CC1(C=O)CONBO1

| product | reaction energy (kcal/mol) | kind |
|---|---|---|
| CC(C=O)(C=O)OBN | -36.0 |  |
| C=C(C=O)CONBO | 11.4 |  |
| CC12O[BH-]3[NH2+]OC1C2O3 | 19.0 |  |
| CC1(C=O)COB(N)O1 | -80.0 |  |